Computed reactions, easiest found (gas phase, electronic energies; products apart; closed-shell steps only; ±3 kJ/mol)

reaction, barrier, reaction energy (kJ/mol)
CC[C@@H](C)[C@@](C)(F)C(=O)O>>C=C(C(=O)O)C(C)CC.F,258,52
CC[C@@H](C)[C@@](C)(F)C(=O)O>>CC/C(C)=C(\C)C(=O)O.F,272,46
CC[C@@H](C)[C@@](C)(F)C(=O)O>>C[C@@H]1CCC(O)(O)[C@]1(C)F,334,19
CC[C@@H](C)[C@@](C)(F)C(=O)O>>CC[C@@H](C)[C@](C)(O)F.[C-]#[O+],435,53